Isomers by computed energy, kcal/mol (gas phase, electronic energies; best shapes found; machine-learned potential, ±0.6 kcal/mol)

isomer,energy
C[Si](C)(Cl)C[SiH3],0.0
C[SiH](C)C[SiH2]Cl,3.4
C[Si](C)([SiH3])CCl,46.4

isomer,energy
CC1OCC(=S)N1C,0.0
C=C(S)N(C)C(C)=O,5.5
C=CN(C)C(=S)CO,15.7
CC1OC=C(S)N1C,22.2
CC1=[N+](C)C([S-])CO1,23.0
C[N+]1=COCC1(C)[S-],28.4
C=COC/C(S)=N/C,31.6
C/C=[N+](\C)C([S-])C=O,34.0
CC1OC=C([S-])[NH+]1C,36.1
C[C-]1OCC(S)=[N+]1C,48.2